[1,3] hydrogen shift, calculated (gas phase, electronic energies; closed-shell steps only)

(barrier, reaction energy; kcal/mol)
- CCSC(CCl)C(C)=O → CCS/C(CCl)=C(/C)O: 66.4 ± 0.6, 3.9 ± 0.6
- C=C([O-])Cc1ccc(OC)cc1 → C=C(O)[CH-]c1ccc(OC)cc1: 41.9 ± 0.5, 17.2 ± 0.5
- CCC(C)(CC)C(=S)C(C)=S → C=C(S)C(=S)C(C)(CC)CC: 58.2 ± 0.8, 6.1 ± 0.8
- CC/C=C(/C)[O-] → [CH2-]/C(O)=C/CC: 49.8 ± 0.2, 32.0 ± 0.3
- C=C([O-])COC → C=C(O)[CH-]OC: 50.8 ± 0.2, 32.5 ± 0.2
- C=C([O-])CCO → [CH-]=C(O)CCO: 63.1 ± 0.2, 41.9 ± 0.2
- [O-]/C(=C\CF)CCO → OC[CH-]/C(O)=C/CF: 55.7 ± 0.6, 31.5 ± 0.6
- NN1CCC1CO → [NH3+]N1CC[C-]1CO: 74.7 ± 0.5, 69.7 ± 0.5
- Cc1ccc(C/C([O-])=C\F)cc1 → Cc1ccc([CH-]/C(O)=C\F)cc1: 41.0 ± 0.9, 16.4 ± 0.8
- CN1CCC(S)(CN)S1 → CN1CCC([S-])(CN)[SH+]1: 39.3 ± 0.6, 35.6 ± 0.6
- CC1=C(S)C(=S)C1 → CC1=C(S)C(S)=C1: 81.8 ± 0.5, 42.0 ± 0.5
- NC1=C(CO)C(Cl)N1 → [NH-]C1=C(CO)C(Cl)[NH2+]1: 63.1 ± 0.6, 25.3 ± 0.6
- COC/C=C(\C)[O-] → [CH2-]/C(O)=C\COC: 48.1 ± 0.3, 26.6 ± 0.3
- C/C([O-])=C\F → [CH2-]/C(O)=C\F: 48.2 ± 0.3, 30.8 ± 0.3
- C=CC(=S)C(=C)C(C)(C)Br → C=C=C(S)C(=C)C(C)(C)Br: 60.2 ± 0.7, 15.4 ± 0.7
- C=C(N)OC1=C(C)C(C)C1 → CC(=N)OC1=C(C)C(C)C1: 59.2 ± 0.7, -10.6 ± 0.7
- CC/C([O-])=C/P(C)C → C[CH-]/C(O)=C/P(C)C: 55.3 ± 0.6, 26.5 ± 0.6
- C=CBC(C)=O → C=CBC(=C)O: 62.4 ± 0.4, 2.4 ± 0.4
- C/C([O-])=C\[SiH3] → C/C(O)=[C-]\[SiH3]: 56.2 ± 0.4, 35.2 ± 0.3
- CCC(=S)C(C)CF → CC/C(S)=C(\C)CF: 58.4 ± 0.6, 3.3 ± 0.6
- [O-]/C(=C\Cl)CCCO → OCC[CH-]/C(O)=C/Cl: 55.4 ± 0.6, 36.2 ± 0.6
- N=C(CCC(O)=S)N=O → N=C(CCC(=O)S)N=O: 31.1 ± 2.1, -3.1 ± 2.1
- C=C([O-])CC(=O)O → C=C(O)/C=C(/[O-])O: 43.9 ± 0.3, 8.3 ± 0.3
- C=C([O-])CC#N → C/C([O-])=C/C#N: 52.3 ± 0.4, -14.6 ± 0.4
- C=C([O-])CSC → [CH-]=C(O)CSC: 61.8 ± 0.5, 41.7 ± 0.4